Reactions found by calculation (electronic energies, gas phase; products apart; from a machine-learned potential, ±0.6 kcal/mol)

F[C@:3]1([OH:4])[C@@H]2C[C@@:2]21N=[O:1] → F[C:3](C1C/[C:2]1=N/[OH:1])=[O:4] (rearrangement): broken C2-C3, O4-H5; formed O1-H5; activation energy 13 kcal/mol   ΔE = -39 kcal/mol

O=N[C@]12C[C@H]1[C@@:1]2([OH:2])[F:3] → O=N[C@]12C[C@H]1[C:1]2=[O:2].[FH:3] (loss of hydrogen fluoride): broken C1-F3, O2-H4; formed F3-H4; activation energy 43 kcal/mol   ΔE = 12 kcal/mol